Computed reactions and their energies (gas phase, no zero-point energy; products apart; closed-shell steps only; ±3 kJ/mol)

CCC(=N)[C@H](CC)[C@H:1]1[NH:2][C@@H:3]1C → CCC(=N)C(CC)[CH2:1][C:3](C)=[NH:2] (rearrangement): broken C1-N2, C3-H4; formed C1-H4; energy change -78 kJ/mol

CCC(=[NH:1])[C@H:2](CC)[C@H]1N[C@@H]1C → CC/C([NH2:1])=[C:2](\CC)[C@H]1N[C@@H]1C ([1,3] hydrogen shift): broken C2-H3; formed N1-H3; energy change +5 kJ/mol

CC[C:1](=[NH:2])[C@H:3](CC)[C@H]1N[C@@H]1C → CC[C:1]#[N:2].CC[CH2:3][C@H]1N[C@@H]1C (fragmentation): broken C1-C3, N2-H4; formed C3-H4; energy change +23 kJ/mol


O=C[C:1]#CN=C1CCC[CH2:2]1 → O=C[CH:1]=C=NC1=[CH:2]CCC1 ([1,5] hydrogen shift): broken C2-H3; formed C1-H3; energy change -51 kJ/mol

O=C[C:1]#CN=[C:2]1CC[CH2:3]C1 → O=C[CH:1]=C=N[C@:2]12CC[C@H:3]1C2 (rearrangement): broken C3-H4; formed C1-H4, C2-C3; energy change +78 kJ/mol